Lowest calculated barriers found (gas phase, electronic energies; products apart; from a machine-learned potential)

{"reactant": "NC1(CO)C=C(CCS)C1", "reactions_kj_mol": [{"product": "C=C(/C=C(/N)CO)CCS", "barrier": 116, "reaction_energy": -30, "error": 3, "type": "ring opening"}, {"product": "C=C(CCS)C/C(N)=C/O", "barrier": 275, "reaction_energy": -36, "error": 3}, {"product": "[NH3+]C1(CO)C=C(CCS)[CH-]1", "barrier": 288, "reaction_energy": 265, "error": 3, "type": "[1,3] hydrogen shift"}, {"product": "C=C(CCS)CC(=N)CO", "barrier": 303, "reaction_energy": -49, "error": 9}, {"product": "C/C(=C\\C(=N)CO)CCS", "barrier": 366, "reaction_energy": -56, "error": 3}, {"product": "OC[C@@]12C[C@@H](CCS)[C@@H]1N2", "barrier": 383, "reaction_energy": 49, "error": 9}]}

{"reactant": "O=C=C(NP)N1CO1", "reactions_kj_mol": [{"product": "C=O.N#CNP.[C-]#[O+]", "barrier": 19, "reaction_energy": -207, "error": 2}, {"product": "O=C/N=C(\\C=O)NP", "barrier": 32, "reaction_energy": -335, "error": 2}, {"product": "C=O.O=C1N=C1NP", "barrier": 44, "reaction_energy": -133, "error": 3, "type": "loss of formaldehyde"}]}

{"reactant": "C=NCC(O)(P)C#N", "reactions_kj_mol": [{"product": "N#CC1(P)CNCO1", "barrier": 185, "reaction_energy": -30, "error": 2}, {"product": "C=NCN=C=C(O)P", "barrier": 193, "reaction_energy": 135, "error": 2, "type": "[3,3] sigmatropic shift"}, {"product": "C=NCC(=P)C#N.O", "barrier": 210, "reaction_energy": 40, "error": 2, "type": "loss of water"}, {"product": "C=NC.N#CC(=O)P", "barrier": 219, "reaction_energy": 83, "error": 2}, {"product": "C=NCC1(O)PC1=N", "barrier": 333, "reaction_energy": 97, "error": 2}]}